Isomers by computed energy, kJ/mol (gas phase, no zero-point energy; best shapes found; machine-learned potential, ±3 kJ/mol)

| isomer | energy |
|---|---|
| NCC(=O)C(=S)Cl | 0 |
| O=C1CNSC1Cl | 6 |
| O=C1CNC1(S)Cl | 36 |
| [NH2+]=C/C([O-])=C(\S)Cl | 64 |
| NC[C@]12O[C@@]1(Cl)S2 | 232 |

---

| isomer | energy |
|---|---|
| O[C@]1([C@H](F)Cl)CCOCO1 | 0 |
| O[C@]1(Cl)CCOCO[C@@H]1F | 1 |
| O=C(CCOCO)C(F)Cl | 37 |
| OCOC/C=C(\O)C(F)Cl | 67 |
| OCOCC/C(O)=C(/F)Cl | 90 |